Computed reactions, easiest found (gas phase, electronic energies; reactants and products apart; machine-learned potential)

Reactions of CP(CN)CBr

| product | barrier (kJ/mol) | reaction energy (kJ/mol) | kind |
|---|---|---|---|
| C=PC.NCBr | 217 ± 2 | 101 ± 2 |  |
| CCP(Br)CN | 247 ± 2 | -69 ± 2 |  |
| C=P(C)(N)CBr | 326 ± 2 | 32 ± 2 | [1,2] shift of a group |
| CBr.CP1CN1 | 363 ± 2 | 104 ± 2 | loss of bromomethane |
| BrCP1CN1.C | 417 ± 2 | 92 ± 2 | loss of methane |


Reactions of C=NC[SiH3].COO

| product | barrier (kJ/mol) | reaction energy (kJ/mol) | kind |
|---|---|---|---|
| COOCNC[SiH3] | 134 ± 2 | -79 ± 2 | addition |


Reactions of C/N=C/CF.C1=CCC=C1

| product | barrier (kJ/mol) | reaction energy (kJ/mol) | kind |
|---|---|---|---|
| CNC(CF)C1C=CC=C1 | 93 ± 3 | -72 ± 3 | addition |
| C=NC(CF)C1CC=CC1 | 124 ± 3 | -79 ± 3 | addition |
| CN(/C=C/F)C1CC=CC1 | 172 ± 3 | -41 ± 3 | addition |
| FC/C=N/CC1C=CCC1 | 208 ± 9 | -85 ± 3 | addition |
| FC/C=N/CC1CC=CC1 | 350 ± 3 | -85 ± 3 | addition |


Reactions of C=NCC.CCO

| product | barrier (kJ/mol) | reaction energy (kJ/mol) | kind |
|---|---|---|---|
| CCNCOCC | 165 ± 2 | -66 ± 2 | addition |
| CCN(CC)CO | 321 ± 2 | -72 ± 2 |  |